Isomers, calculated energies in eV (gas phase, electronic energies; best shapes found)

| isomer | energy |
|---|---|
| CC(=O)C(C)CCC(C)(C)O | 0.00 |
| CC(=O)[C@@H](C)C[C@@H](O)C(C)C | 0.07 ± 0.02 |
| C/C(O)=C(\C)CC(O)C(C)C | 0.43 ± 0.02 |

---

| isomer | energy |
|---|---|
| CC(=C=O)C#CC(=O)C#N | 0.00 |
| N#CC(=O)C=C=C1CC1=O | 1.06 ± 0.03 |
| N#CC(=O)C=C=C1C=C1O | 1.62 ± 0.03 |
| N#CC(=O)C#CC1=C(O)C1 | 1.74 ± 0.03 |

---

| isomer | energy |
|---|---|
| CC(=O)C1COCO1 | 0.00 |
| O=CCC1COCO1 | 0.25 ± 0.01 |
| C[C@H](OC=O)[C@H]1CO1 | 0.31 ± 0.02 |
| O=COCCC1CO1 | 0.41 ± 0.01 |
| OC/C=C1/COCO1 | 0.60 ± 0.01 |
| C1OC[C@@H]([C@H]2CO2)O1 | 1.20 ± 0.01 |
| C1=C/OCOCOC/1 | 1.73 ± 0.01 |
| OCOC/C=C1/CO1 | 1.87 ± 0.01 |

---

| isomer | energy |
|---|---|
| NP1CC=C(C(=S)Cl)CC1 | 0.00 |
| NP1CCC(=C=S)C(Cl)C1 | 0.24 ± 0.03 |
| NP1C[C@@H](Cl)[C@@]2(C=S)C[C@@H]12 | 0.29 ± 0.03 |
| C=C(Cl)C(=C=S)CCPN | 1.30 ± 0.03 |
| NP(/C=C/Cl)CCC#CS | 1.80 ± 0.03 |

---

| isomer | energy |
|---|---|
| O[C@@H]1C=C[C@@H](Br)C1 | 0.00 |
| C=CC(Br)CC=O | 0.43 ± 0.02 |
| Br[C@H]1C[C@@H]2O[C@@H]2C1 | 0.53 ± 0.02 |

---

| isomer | energy |
|---|---|
| CC1(C)C[C@@](C)(C=O)S[C@@H]1N | 0.00 |
| C=C(C)CC(C)SCNC=O | 0.45 ± 0.03 |
| C=C(C)CC(C)(C=O)SCN | 1.00 ± 0.03 |
| C=C1COCC(C)(SCN)C1 | 1.11 ± 0.03 |